Isomers, calculated energies in kcal/mol (gas phase, no zero-point energy; best shapes found)

isomer,energy
CCC(=O)N(C)C(C)=O,0.0
CCC(=O)/N=C(\C)OC,15.2 ± 0.6
CCC1=NC(OC)CO1,26.6 ± 0.6
C=C(/N=C(\O)CC)OC,32.1 ± 0.6
C/C=C([O-])\[NH+]=C(/C)OC,57.1 ± 0.7
CO[C@@H](C)/N=C1/O[C@H]1C,62.0 ± 0.6

isomer,energy
C=C(C)/C=C/c1ccncc1,0.0
C=C/C=C\Cc1ccncc1,6.7 ± 0.8
C(=C\C1CC1)/c1ccncc1,12.8 ± 0.8
C1=CC2=C[C@@H](C3CC3)[C@@H]2C=N1,57.9 ± 0.8

isomer,energy
CCC1SSNC1(C)C,0.0
C=C(C)C(CC)SSN,8.2 ± 0.6
C/C=C/C(C)(C)NSS,14.6 ± 0.6
CCC(S)C(C)(C)N=S,34.3 ± 2.1

isomer,energy
O=C(O)/C=C(/C1CC1)C(F)(F)F,0.0
O=C1O[C@@H]1[C@@H](C1CC1)C(F)(F)F,24.3 ± 0.8
O=C1[C@@H](O)[C@@]1(C1CC1)C(F)(F)F,44.3 ± 0.8

isomer,energy
C[C@@H]1[C@@H]2CC[C@H]1OC2,0.0
CC1=CCCC1CO,1.3 ± 0.3
C[C@@]12CCC[C@@H]1CO2,6.8 ± 0.3

isomer,energy
CNC(=O)C(Cl)=C=S,0.0
C=N/C(O)=C(/Cl)C=S,9.6 ± 0.6
C/N=C(/O)C(Cl)=C=S,17.6 ± 0.6
C=NC1(O)C(S)=C1Cl,48.8 ± 0.6

isomer,energy
CO/C=C(/C1CC1)S(C)=O,0.0
CO[S+](C)/C(=C\[O-])C1CC1,7.3 ± 0.7
[CH2-][S+](O)/C(=C\OC)C1CC1,29.3 ± 0.7
COC1[C-]([S+](C)O)C2CC21,32.2 ± 0.7

isomer,energy
CC/C=C(/C=C1CCC1)SC,0.0
CC/C=C(\C=C1CCC1)SC,0.4 ± 0.8
CCC/C=C/C(SC)=C1CC1,10.8 ± 0.8
CS/C(=C/C1CCC1)C1CC1,10.8 ± 0.8

isomer,energy
CC/C=C/C=S,0.0
CC/C=C\C=S,1.8 ± 0.4
C=C/C=C\CS,5.1 ± 0.4
S/C=C\C1CC1,12.5 ± 0.4
C1=C[SH+]CC[CH-]1,38.9 ± 0.4
S[C]CC1CC1,59.8 ± 0.4

isomer,energy
CN/C(C)=N/CF,0.0
C/C(CN)=N\CF,7.0 ± 0.5
C/C(CN)=N/CF,8.6 ± 0.5
CC1(NCF)CN1,17.8 ± 0.5
[CH2-]/[NH+]=C(/C)NCF,40.6 ± 0.5
C/C(CN)=[NH+]/[CH-]F,48.5 ± 0.5